Computed reactant, transition state and product (gas phase, electronic energies; machine-learned potential, ±3 kJ/mol)

CO[C@](S)(SC)[C@@H](C)O → CO.CSC(=S)C(C)O (loss of methanol)

21
reactant, positions in Å
C 2.421 0.005 -1.160
O 1.201 -0.582 -0.727
C 0.224 0.284 -0.230
S -0.389 1.486 -1.467
S 0.964 1.328 1.093
C -0.498 1.813 2.023
C -0.893 -0.631 0.302
C -1.443 -1.580 -0.753
O -0.426 -1.358 1.422
H 2.981 -0.792 -1.638
H 2.229 0.806 -1.875
H 2.990 0.394 -0.314
H -0.944 0.598 -2.303
H -1.242 2.259 1.365
H -0.908 0.964 2.562
H -0.158 2.565 2.730
H -1.699 0.001 0.668
H -0.644 -2.170 -1.195
H -2.145 -2.251 -0.262
H -1.976 -1.053 -1.542
H 0.426 -1.734 1.180

21
transition state, 175 kJ/mol above the reactant
C 2.327 0.087 -1.230
O 0.964 -0.397 -1.149
C -0.048 0.383 -0.233
S -0.842 1.314 -1.535
S 0.934 1.314 0.981
C -0.452 2.052 1.856
C -0.935 -0.700 0.406
C -1.488 -1.708 -0.587
O -0.301 -1.357 1.485
H 2.796 -0.491 -2.018
H 2.323 1.148 -1.470
H 2.818 -0.096 -0.280
H 0.346 0.123 -1.967
H -1.122 2.527 1.141
H -0.975 1.310 2.453
H -0.025 2.806 2.511
H -1.764 -0.147 0.850
H -0.682 -2.315 -1.001
H -2.178 -2.364 -0.061
H -2.008 -1.214 -1.403
H 0.389 -1.922 1.127

21
product, -3 kJ/mol relative to the reactant
C 2.647 -0.812 -0.902
O 1.451 -1.548 -1.149
C -0.512 1.057 -0.511
S -0.301 1.159 -2.134
S 0.194 2.295 0.459
C -0.231 1.897 2.168
C -1.243 -0.087 0.197
C -2.095 -0.935 -0.723
O -0.298 -0.862 0.909
H 3.344 -0.908 -1.733
H 2.433 0.243 -0.725
H 3.100 -1.237 -0.011
H 0.981 -1.103 -1.863
H -1.297 2.014 2.344
H 0.092 0.890 2.412
H 0.308 2.625 2.768
H -1.888 0.363 0.953
H -1.488 -1.414 -1.489
H -2.579 -1.703 -0.124
H -2.853 -0.333 -1.222
H 0.306 -1.251 0.251

Bond lengths, start to saddle to product (Å; atoms in order): O2–C3 1.40, 1.57, 3.32; S4–H13 1.34, 1.74, 2.61; O2–H13 2.91, 1.15, 0.96